Calculated relative energies of isomers, kJ/mol (gas phase, no zero-point energy; best shapes found; ±3 kJ/mol)

CC1C(=[NH2+])CC(=O)C=C1[O-] < CCC(=N)CC(=O)C=C=O < C/C=C(/N)CC(=O)C=C=O < C[C@H]1O[C@@H](C=C=O)CC1=N < C[C@H]1C(=N)C[C@@]1(O)C=C=O < C/C=C1\CC(O)(C=C=O)N1
0, 3, 7, 38, 84, 97

NC[C@H]1CCO[C@@H]1N < CCO[C@H](N)[C@H]1CN1 < [CH2-]/[NH+]=C\C(N)OCC
0, 116, 204